Loss of hydrogen bromide, calculated barrier and reaction energy (gas phase, no zero-point energy; products apart; closed-shell steps only; machine-learned potential, ±0.7 kcal/mol)

(barrier, reaction energy; kcal/mol)
C[C@H]1[C@H](N)[C@]1(Cl)Br>>Br.C/C=C(\Cl)C=N  26.5  -0.9
C[C@](O)(Br)[C@@](Cl)(Br)CCCN>>Br.CC(=O)C(Cl)(Br)CCCN  32.5  9.4
C[C@](O)(Br)[C@@](Cl)(Br)CCCN>>Br.C=C(O)C(Cl)(Br)CCCN  44.5  22.2
COC(C)(C)C(C)(C)Br>>Br.C=C(C)C(C)(C)OC  44.2  20.5
C[C@]12CC[C@H](Br)[C@H]1N2C(=S)Cl>>Br.C[C@]12CC=C[C@H]1N2C(=S)Cl  57.0  22.9
CNCC[C@](C)(Br)[C@H](C)[SiH3]>>Br.CNCC/C(C)=C(\C)[SiH3]  40.5  18.2
CS[C@H]1O[C@@](C)(Br)[C@H]1C>>Br.C=C1O[C@H](SC)[C@@H]1C  34.4  22.4
C/C(CPO)=C(/S)Br>>Br.CC(=C=S)CPO  46.3  20.0
CC(C)(CNCO)C(S)Br>>Br.CC(C)(C=S)CNCO  31.9  17.3
C=C(Br)[C@H](CC)[C@H](O)C[SiH3]>>Br.C=C=C(CC)C(O)C[SiH3]  61.5  30.6
C/C=C(/Br)[BH2-]CC1=[NH+]N(O)C1>>Br.C/C=C/BCC1=NN(O)C1  21.6  -8.0
C=C(Br)[C@H](CC)[C@H](O)C[SiH3]>>Br.C#C[C@H](CC)[C@H](O)C[SiH3]  66.5  30.6